Calculated reactions, lowest barriers found (gas phase, no zero-point energy; reactants and products apart; ±0.03 eV)

From C1=CCC=C1.CC(=O)OCc1ccc(Cl)cc1
→ O=C(CC1C=CCC1)OCc1ccc(Cl)cc1: barrier 2.30 eV   ΔE = -0.78 eV

From COC(=O)COC(C)=O.Cl
→ COC(O)(Cl)COC(C)=O: barrier 1.08 eV   ΔE = +0.21 eV
→ COC(=O)COC(C)(O)Cl: barrier 1.10 eV   ΔE = +0.30 eV
→ CC(=O)Cl.COC(=O)CO: barrier 1.37 eV   ΔE = +0.42 eV

From C[C@]12C[C@@]1(C)NC[C@@H](N)S2
→ C[C@]1(S)C[C@@]1(C)NCC=N: barrier 2.35 eV   ΔE = +0.62 eV

From COC(=O)CCCl.Oc1ccccc1
→ CO[C@](O)(CCCl)[C@@H]1C=CC=CC1=O: barrier 1.80 eV   ΔE = +0.96 eV